Calculated relative energies of isomers, kcal/mol (gas phase, electronic energies; best shapes found; machine-learned potential)

| isomer | energy |
|---|---|
| CC1C=C(CF)CC1 | 0.0 |
| C=C(CC)/C(F)=C/C | 10.7 ± 0.6 |
| CC=C=C(CC)CF | 27.1 ± 0.6 |

---

| isomer | energy |
|---|---|
| C/C=C/C(F)(F)C#CC(C)N | 0.0 |
| C[C@H]1C#CC(F)(F)C[C@@H](C)N1 | 5.1 ± 0.8 |
| C[C@H]1C#CC(F)(F)C[C@H](C)N1 | 5.9 ± 0.8 |
| C=C[C@H]1/C(=C/[C@H](C)N)C1(F)F | 10.2 ± 0.8 |
| C[C@H](N)C#C[C@@]1(F)[C@H](C)[C@H]1F | 16.6 ± 0.8 |

---

| isomer | energy |
|---|---|
| CC1C/C(=N\O)ON1 | 0.0 |
| CC1C/C(=[NH+]\[O-])ON1 | 15.1 ± 0.6 |
| C=C(NO)O/N=C/C | 19.9 ± 0.6 |
| C=CNOC(=C)NO | 34.6 ± 0.6 |
| CC1C/C(=[NH+]\O)O[N-]1 | 45.1 ± 0.6 |

---

| isomer | energy |
|---|---|
| CS(=O)C1NN=CC1=O | 0.0 |
| CN1N=CC(=O)CS1=O | 1.4 ± 0.6 |
| CS(=O)CC(=O)C=[N+]=[N-] | 5.0 ± 0.6 |
| CS1(=O)=NN=CC(=O)C1 | 27.5 ± 0.6 |
| [CH2-][S+]1CC(O)(C=[N+]=[N-])O1 | 43.5 ± 0.6 |
| C=C([O-])C([N+]#N)OSC | 54.3 ± 2.1 |

---

| isomer | energy |
|---|---|
| C=CCC(=O)OCCC | 0.0 |
| C=CCC1(O)CCCO1 | 5.5 ± 0.4 |
| C[C@H]1C[C@]2(CCCO2)O1 | 10.9 ± 0.4 |
| C=CCC(=O)CCCO | 11.6 ± 0.4 |
| C=CC/C(O)=C/CCO | 20.4 ± 0.4 |

---

| isomer | energy |
|---|---|
| CC1SC(=O)C1=O | 0.0 |
| C=C(O)C(=O)C=S | 21.5 ± 0.5 |
| O=C1S[C@@H]2C[C@]12O | 24.0 ± 0.5 |
| O=C1[C@H]2C[C@]1(O)S2 | 37.6 ± 0.5 |

---

| isomer | energy |
|---|---|
| CC1CPOCN1 | 0.0 |
| CNC(C)CP=O | 9.2 ± 0.5 |
| C=NC(C)CPO | 12.6 ± 0.5 |
| C/C=N/COPC | 15.8 ± 0.5 |
| C=CCPOCN | 18.7 ± 0.5 |

---

| isomer | energy |
|---|---|
| CC1(O)C(=O)NC/C1=C/O | 0.0 |
| NCC1=C(O)CC(=O)C1O | 10.4 ± 0.7 |
| CC(=O)/C(O)=C(/C=O)CN | 14.0 ± 0.7 |
| C=C(O)C(=O)/C(=C\O)CN | 20.9 ± 0.7 |
| C=C(O)/C(O)=C(\C=O)CN | 24.5 ± 0.7 |
| NC/C(=C/O)C1(O)CC1=O | 58.6 ± 0.7 |

---

| isomer | energy |
|---|---|
| CC1=C(C)C(C)(F)N(C)C1 | 0.0 |
| C[C@H]1CN(C)[C@]2(F)C[C@]12C | 19.9 ± 0.7 |
| [CH2-]C1=C(C)C[NH+](C)C1(C)F | 64.5 ± 0.7 |

---

| isomer | energy |
|---|---|
| C[C@H]1C(=O)[C@@H](C)OC1=S | 0.0 |
| CC1OC(=S)CCC1=O | 2.9 ± 0.6 |
| C[C@H]1OC(=S)[C@H]2C[C@@]12O | 19.4 ± 0.6 |
| CC1=C(O)CC=C(S)O1 | 20.1 ± 0.6 |
| CC(=O)[C@]1(O)C[C@@H]1C=S | 28.7 ± 0.6 |
| CC1OC([S-])=CCC1=[OH+] | 64.2 ± 2.1 |
| C[C@H]1OC(S)=C2C[C@]21O | 65.8 ± 0.6 |